Calculated barriers for different R in [R]CO with imidazole (addition) (gas phase, no zero-point energy; relative to separate molecules; lowest routes found; ±0.6 kcal/mol)

R = vinyl: C=CCO.c1c[nH]cn1 → C=CCOC1NC=CN1

| R | barrier (kcal/mol) | reaction energy (kcal/mol) |
|---|---|---|
| mercapto | 37.6 | 10.7 |
| acetoxy | 37.8 | 13.7 |
| methoxy | 41.2 | 12.3 |
| amino | 41.6 | 11.4 |
| vinyl | 42.0 | 11.2 |